Calculated reactions (gas phase, no zero-point energy; relative to separate molecules; closed-shell steps only; machine-learned potential)

reactant: CC1(C)[O:2][S:3]1.CO/C(F)=C/[OH:1]
product: CO/C(F)=C/[O:1][S:3]C(C)(C)[OH:2]
bonds: broken O1–H4, O2–S3; formed O1–S3, H4–O2
barrier: 39.0 ± 2.1 kcal/mol

reactant: CC1(C)[O:2][S:3]1.CO/C(F)=[CH:1]/O
product: C/[O+]=C(\F)[CH:1](O)[O:2]C(C)(C)[S-:3]
bonds: broken O2–S3; formed C1–O2
barrier: 43.8 ± 2.4 kcal/mol

reactant: C=[C:1]=N[CH2:2]Cl.CN[C:3]1=[C:4](N)C1
product: C=[C:1](/N=[CH:2]/Cl)[C@:3]1(NC)C[C@H:4]1N
bonds: broken C2–H5; formed C1–C3, H5–C4
barrier: 16.0 ± 0.8 kcal/mol

reactant: C[NH:3]C1=[C:4](N)C1.ClCN=[C:2]=[CH2:1]
product: C[NH+:3]1[C-]2C[C:4]2(N)[CH2:1]/[C:2]1=N/CCl
bonds: formed C1–C4, C2–N3
barrier: 32.3 ± 0.9 kcal/mol

reactant: C=C=N[CH2:1]Cl.C[NH:2]C1=[C:3](N)C1
product: C=C=N[C@H:1](Cl)[C@@:3]1(N)C[C-]1[NH2+:2]C
bonds: broken C1–H4; formed C1–C3, H4–N2
barrier: 53.0 ± 0.8 kcal/mol

reactant: C=C/C(=[N:1]\OC)[NH:2]O
product: C=C/C([NH:1]OC)=[N:2]\O
bonds: broken N2–H3; formed N1–H3
barrier: 45.5 ± 0.6 kcal/mol

reactant: CO/N=C(/N[OH:3])[CH:2]=[CH2:1]
product: CO/N=C1/N[O:3][CH2:1][CH2:2]1
bonds: broken O3–H4; formed C1–O3, C2–H4
barrier: 72.6 ± 0.6 kcal/mol

reactant: C1N[C@@H:1]2[C@H](CO1)N[O:2]2
product: C1[NH+]=[CH:1]C(N[O-:2])CO1
bonds: broken C1–O2
barrier: 41.8 ± 0.6 kcal/mol

reactant: C1N[C@H:1]2[O:2][NH:3][C@H:4]2CO1
product: C(N[CH:1]=[O:2])OC[CH:4]=[NH:3]
bonds: broken C1–C4, O2–N3
barrier: 45.7 ± 2.1 kcal/mol

reactant: C1OC[NH:1][C@@H:2]2[C@H]1N[O:3]2
product: C1OC[N:1]=[CH:2]C1N[OH:3]
bonds: broken N1–H4, C2–O3; formed O3–H4
barrier: 56.1 ± 0.6 kcal/mol

reactant: C1=NCC([NH2:1])=[CH:2]1.[SiH3]/C=C/[CH:4]=[CH2:3]
product: [SiH3]/C=C/[CH2:4][CH2:3][CH:2]1C=NCC1=[NH:1]
bonds: broken N1–H5; formed C2–C3, H5–C4
barrier: 30.1 ± 0.8 kcal/mol

reactant: CN1CC[C:1](C)([CH3:2])[S:3]1
product: CN(CC[C:1](C)=[CH2:2])[SH:3]
bonds: broken C1–S3, C2–H4; formed S3–H4
barrier: 60.8 ± 0.8 kcal/mol